Substituent effects on [R]CC#[O+] (dissociation), calculated (gas phase, electronic energies; products in contact; lowest routes found)

R = 2-thienyl: [O+]#CCc1cccs1 → C=C1C=CC=[S+]1.[C-]#[O+]

| R | barrier (kcal/mol) | reaction energy (kcal/mol) |
|---|---|---|
| 2-thienyl | 10.7 ± 0.6 | -0.9 ± 0.6 |
| 4-fluorophenyl | 15.1 ± 0.7 | +7.9 ± 0.7 |
| 4-chlorophenyl | 15.3 ± 0.7 | +8.0 ± 0.7 |
| mercapto | 15.4 ± 0.3 | +10.1 ± 0.3 |
| phenyl | 16.8 ± 0.4 | +11.5 ± 0.4 |